Loss of hydrogen fluoride, calculated reaction energy and barrier (electronic energies, gas phase; products apart; closed-shell steps only; from a machine-learned potential, ±0.5 kcal/mol)

reaction energy, barrier in kcal/mol
C=C(F)CCC(S)Br → C#CCCC(S)Br.F: 27, 74
CC1=C=CCNC1(F)N(C)C → CC1=C=CCN=C1N(C)C.F: 7, 21
C=NC(=C)F → C#CN=C.F: 35, 67
CC(O)(F)SS → CC(=O)SS.F: 4, 40
CCC(O)(F)SC → C/C=C(\O)SC.F: 19, 51
CC(F)C/C(CN)=N\O → C/C=C/C(CN)=N\O.F: 13, 57
C=C(N)C(O)(F)OC → C=C(N)C(=O)OC.F: -4, 28
CB1COC(F)N1 → CB1COC=N1.F: 23, 41
NC=C=CC(F)(F)F → F.NC=C=C=C(F)F: 40, 84
CC(O)(F)SS → CC(O)=S=S.F: 10, 36